Easiest reactions found, calculated (gas phase, electronic energies; reactants and products apart; closed-shell steps only)

product, barrier, reaction energy (eV)

Reactions of NC(=O)C(O)=S.NSCCC=O
NC(=O)C(=S)NSCCC=O.O	2.02 ± 0.04	-0.41 ± 0.04
NSCCCOSC(=O)C(N)=O	2.74 ± 0.04	0.11 ± 0.04

Reactions of C=C(C)C(CF)CCC
C=C(C)C(=C)CCC.F	2.71 ± 0.03	0.37 ± 0.03
CC1(C)CCCC1CF	4.05 ± 0.03	-0.66 ± 0.03
C.C#CC(CF)CCC	5.28 ± 0.03	1.45 ± 0.03

Reactions of C#CC(S)BN.NBC(O)O
C=C(O[C@@H](O)BN)[C@H](S)BN	2.33 ± 0.03	-1.40 ± 0.03
NB[C@@H](O)O/C=C/[C@@H](S)BN	2.34 ± 0.03	-1.20 ± 0.03
NB[C@@H](S)/[C-]=C\NB[C@H](O)[OH2+]	2.91 ± 0.03	2.23 ± 0.03
NBC(S)/C=C/NBC(O)O	3.43 ± 0.03	-1.30 ± 0.03

Reactions of CC1CCN1S.FC1=CP1
C[C@@H]1CCN1S[C@]1(F)CP1	1.26 ± 0.03	-1.99 ± 0.03
C[C@@H]1CCN1S[C@@]1(F)CP1	1.88 ± 0.03	-2.01 ± 0.03

Reactions of CCN(C)OC(C)O
CC=O.CCN(C)O	2.23 ± 0.02	0.72 ± 0.02
C=NCC.CC(O)O	2.48 ± 0.02	-0.63 ± 0.02
CCNCOC(C)O	3.59 ± 0.02	-1.20 ± 0.02

Reactions of CC[C@@]1(C)CC[C@@]1(C)C#N
C/C=C(/C)CCC(C)=C=N	2.50 ± 0.03	1.06 ± 0.03
C/C=C(/C)CCC(C)C#N	3.54 ± 0.03	-0.13 ± 0.03
C=C(CC)CCC(C)C#N	3.63 ± 0.03	-0.04 ± 0.03

Reactions of CC(O)C(C)(C)Cl
CC(C)=C(C)O.Cl	2.32 ± 0.02	0.82 ± 0.02
C=C(C)C(C)O.Cl	2.38 ± 0.02	0.98 ± 0.02
C=CC(C)(C)Cl.O	3.13 ± 0.02	0.75 ± 0.02
CC(=O)C(C)(C)Cl.[H][H]	4.01 ± 0.02	1.05 ± 0.02
CC(C)Cl.CC=O	4.09 ± 0.02	0.73 ± 0.02
C.CC(C)(Cl)C=O	4.13 ± 0.09	0.63 ± 0.02

Reactions of C#C/N=C(/C=N\C)ON
C=C1N=C(/C=N\C)ON1	1.94 ± 0.03	-1.87 ± 0.03